Calculated reactions (gas phase, electronic energies; closed-shell steps only; ±0.6 kcal/mol)

C[C@@H](N)C(=[O:1])[C@H:2](C)O[NH2:3]>>CC(N)/C([OH:1])=[C:2](\C)O[NH2:3]
broken C2-H4, N3-H5; formed O1-H5, N3-H4
ΔE = 9 kcal/mol   barrier 55 kcal/mol

C[C@H](ON)[C:2]([C@@H](C)[NH2:1])=[O:3]>>C[C@H](ON)[C@:2]1([OH:3])[C@@H](C)[NH:1]1
broken N1-H4; formed N1-C2, O3-H4
ΔE = 17 kcal/mol   barrier 57 kcal/mol